Calculated relative energies of isomers, kJ/mol (electronic energies, gas phase; best shapes found; ±2 kJ/mol)

CC(N)C(=O)CBr  0
C/C(N)=C(/O)CBr  11
C=C(O)C(N)CBr  31
N[C@H]1C[C@]1(O)CBr  73
N[C@H]1C[C@@]1(Br)CO  81

CC(C)OC(=O)COc1ccccc1  0
CC(C)OC(=O)CC1C=CC=CC1=O  20
CC(C)O/C(O)=C\Oc1ccccc1  115